Addition: 25 computed examples (gas phase, no zero-point energy; relative to separate molecules; closed-shell steps only; from a machine-learned potential)

(reaction energy, barrier; eV)
NOC1=CC1Cl.SC1=CN1 → NO[C@]1([C@H]2NC2=S)C[C@@H]1Cl: -3.85 ± 0.03, 0.37 ± 0.03
NCC1=CCO1.S=C1CN=CS1 → NC[C@H]1OC[C@@H]1[C@@H]1N=CC(=S)S1: -1.32 ± 0.04, 1.17 ± 0.04
C/C=N\P(C)Br.CC(=O)CN=S → C/C=N\P(Br)CC(C)(O)CN=S: -0.45 ± 0.09, 3.21 ± 0.09
CC(=O)C1=CS1.CC1=CCO1 → C=C(O[C@H]1CO[C@@H]1C)C1=CS1: -0.42 ± 0.03, 1.88 ± 0.03
CC(S)SCCl.CC/C(Br)=C\F → CC[C@H](Br)[C@H](F)S[C@@H](C)SCCl: -1.14 ± 0.04, 2.13 ± 0.04
CCC1(P)CN1.OCN=C=S → CCC1(PS/C=N/CO)CN1: -0.73 ± 0.03, 2.28 ± 0.03
C/C=C(\N)P.CPC(C)=C=N → C/C=C(/P)NC(=N)C(C)PC: -1.45 ± 0.03, 1.86 ± 0.03
C1=CSCNO1.CC/C=C(/C)F → C=C(F)[C@H](CC)[C@@H]1CONCS1: -0.81 ± 0.04, 1.91 ± 0.04
NCSC1=CN1.O=C1S[C@H]2S[C@@H]12 → NCSC1=N[C@H]1[C@@]1(O)S[C@H]2S[C@H]21: -2.06 ± 0.04, 0.09 ± 0.04
P/C=C/CSCl.S=CC1C=N1 → P[C@H](/C=C\SCl)[C@H]1N[C@@H]1C=S: -1.34 ± 0.03, 1.05 ± 0.03
BC1C=NC1.Cc1cc(C)on1 → B[C@H]1CN[C@@H]1[C@@H]1C(=C)ON=C1C: -0.05 ± 0.04, 1.46 ± 0.04
O=C(S)C(=O)Cl.S=C1COCS1 → O=C(Cl)C(=S)OC1(S)COCS1: 0.17 ± 0.04, 0.79 ± 0.04
C/C(=C/N)CO.CC(=O)[SiH3] → C[C@H]([SiH3])O[C@](C)(C=N)CO: -0.39 ± 0.03, 1.86 ± 0.03
C=C(CC)SC.CCOPO → CC[C@H](C[C@H](C)OPO)SC: -1.02 ± 0.03, 3.92 ± 0.03
C#CCC#N.N=C=CN=O → C#CCC(=N)C(C#N)N=O: -1.01 ± 0.03, 0.87 ± 0.03
C=C(CC)SC.CCOPO → CCOPOCC(CC)SC: -0.52 ± 0.03, 2.46 ± 0.03
C[C@H]1O[C@@]1(N)F.Cc1c[nH]nc1Cl → C[C@H]1C(Cl)=NN[C@@H]1N[C@@]1(F)O[C@@H]1C: 0.24 ± 0.04, 2.87 ± 0.04
C=COC(=O)O.FC1C=C1S → C=COC(=O)O[C@H]1[C@H](F)[C@@H]1S: -1.01 ± 0.03, 1.38 ± 0.04
COC(N)=S.ONc1cnnnc1Cl → COC(=N)SC1(NO)CN=NN=C1Cl: 0.84 ± 0.04, 2.04 ± 0.04
CSC(C)(Cl)Cl.N=C1NC=C1F → CC(Cl)(Cl)SC[C@H]1NC(=N)[C@@H]1F: -1.66 ± 0.04, 3.43 ± 0.04
C=C=C(Cl)CO.CCCC(=O)Cl → CC/C=C(/Cl)OC/C=C(/Cl)CO: -0.33 ± 0.04, 1.72 ± 0.04
CC(F)SC#N.Nc1n[nH]cc1O → C[C@H](F)S/C=N/[C@@]1(O)C=NN=C1N: 0.37 ± 0.04, 2.36 ± 0.04
C1=CSCNO1.CC/C=C(/C)F → C=C(F)[C@H](CC)[C@H]1CSCNO1: -0.86 ± 0.04, 1.76 ± 0.04
C=COC(=O)O.FC1C=C1S → C=COC(O)(O)[C@H]1C(=S)[C@@H]1F: 0.01 ± 0.03, 1.70 ± 0.03
C=C=C1CC1=C.FC1ONSS1 → C=CC1=C(CN2OC(F)SS2)C1: -1.35 ± 0.04, 1.99 ± 0.04